Addition, calculated (gas phase, electronic energies; relative to separate molecules)

(barrier, reaction energy; eV)
Cl.N=C=NCCl → N=C(Cl)NCCl: 0.83 ± 0.02, -0.89 ± 0.02
NO.O=C1C=C(C(=O)O)C(=O)N1 → O=C1C=C(C(O)(O)NO)C(=O)N1: 1.59 ± 0.04, -0.14 ± 0.04
C=P.N=C=NCCO → N=C(CP)/N=C\CO: 1.21 ± 0.02, -0.95 ± 0.02
C=C(C)C1=CC(=O)NC1=O.O=CO → C=C(C)C1(OC=O)CC(=O)NC1=O: 1.59 ± 0.04, -0.37 ± 0.04
C1=CCC=C1.CCN=C=N → CCNC(=N)C1C=CC=C1: 1.33 ± 0.03, -1.02 ± 0.03
Br.C#CC1=CC(=O)NC1=O → O=C1CC(=C=CBr)C(=O)N1: 1.61 ± 0.03, -0.81 ± 0.03
O=C1C=C(Cl)C(=O)N1.S → O=C1NC(=O)[C@@H](Cl)[C@@H]1S: 2.30 ± 0.03, -0.79 ± 0.03
C=CC=C.O=C1C=C(O)C(=O)N1 → C/C=C\CN1C(=O)C=C(O)C1=O: 2.04 ± 0.04, -0.88 ± 0.04
C=P.NCC1=CC(=O)NC1=O → NCC1=CC(OCP)=NC1=O: 1.58 ± 0.03, 0.22 ± 0.03
C/N=C(\Cl)C=N.SC/C=C1/CO1 → C=N[C@@](Cl)(C=N)[C@]1(CCS)CO1: 1.72 ± 0.04, -1.04 ± 0.04